Calculated relative energies of isomers, kcal/mol (gas phase, electronic energies; best shapes found; from a machine-learned potential, ±0.8 kcal/mol)

isomer,energy
O=C1N=CCC=C1c1ccccc1,0.0
N#CCCC(=C=O)c1ccccc1,8.2
O=C=C(CC1C=N1)c1ccccc1,52.7

isomer,energy
C=C1C(CC)=NOC1N,0.0
C=C(C=N)/C(CC)=N\O,14.8
CC/C(N=O)=C(/C)C=N,25.7